Computed reactions, easiest found (gas phase, electronic energies; reactants and products apart; closed-shell steps only)

C/C(BO)=N\CO
1. C=NC(=C)BO.O; barrier 227 ± 2 kJ/mol   reaction energy +55 ± 2 kJ/mol  (loss of water)
2. C=NC(C)(O)BO; barrier 280 ± 2 kJ/mol   reaction energy +10 ± 2 kJ/mol  ([1,3] shift of a group)
3. C/C(=B/O)NCO; barrier 333 ± 2 kJ/mol   reaction energy +149 ± 2 kJ/mol  ([1,3] hydrogen shift)

* * *

N#COCC=N.O=C1N=CCO1
1. N#COCC=N.O=C1N[C]CO1; barrier 196 ± 4 kJ/mol   reaction energy +115 ± 4 kJ/mol

* * *

C=C(O)C(O)PN
1. NPC/C(O)=C/O; barrier 153 ± 2 kJ/mol   reaction energy -2 ± 2 kJ/mol  ([1,3] shift of a group)
2. C/C(O)=C/O.N=P; barrier 178 ± 2 kJ/mol   reaction energy +130 ± 2 kJ/mol
3. C[C@@]1(O)[C@@H](O)P1N; barrier 246 ± 9 kJ/mol   reaction energy +15 ± 2 kJ/mol
4. C=C(O)/C=P/N.O; barrier 254 ± 2 kJ/mol   reaction energy +27 ± 2 kJ/mol  (loss of water)
5. C=C(O)/C=P\N.O; barrier 260 ± 2 kJ/mol   reaction energy +12 ± 2 kJ/mol  (loss of water)
6. C[C@@]1(O)O[C@@H]1PN; barrier 270 ± 2 kJ/mol   reaction energy +33 ± 2 kJ/mol
7. C=C=CO.NPO; barrier 329 ± 2 kJ/mol   reaction energy +87 ± 2 kJ/mol
8. C=C=O.NPCO; barrier 387 ± 2 kJ/mol   reaction energy +87 ± 2 kJ/mol  (loss of ketene)

* * *

CC=C=C=NNC
1. C/C=C/C#N.C=N; barrier 122 ± 3 kJ/mol   reaction energy -162 ± 2 kJ/mol
2. C/C=C/[C]/N=N/C; barrier 215 ± 2 kJ/mol   reaction energy -12 ± 2 kJ/mol  ([1,4] hydrogen shift)
3. CC=C=C/N=N/C; barrier 219 ± 2 kJ/mol   reaction energy -38 ± 2 kJ/mol  ([1,3] hydrogen shift)

* * *

CC1CC(O)=C(CN)O1
1. C=C1OC(C)CC1=O.N; barrier 137 ± 3 kJ/mol   reaction energy +6 ± 3 kJ/mol  (loss of ammonia)
2. C=C1OC(C)C=C1O.N; barrier 310 ± 3 kJ/mol   reaction energy +40 ± 3 kJ/mol  (loss of ammonia)
3. C=CCC(O)C(=O)CN; barrier 311 ± 3 kJ/mol   reaction energy +18 ± 3 kJ/mol
4. CC1C=C(O)[C-](CN)[OH+]1; barrier 354 ± 3 kJ/mol   reaction energy +277 ± 3 kJ/mol  (hydrogen shift)

* * *

CO[C@@]1(N)OC2=C[C@H]1C=C2
1. CO[C@]1(N)[C@@H]2C=CC(=O)[C@@H]21; barrier 15 ± 9 kJ/mol   reaction energy -377 ± 9 kJ/mol  ([1,3] shift of a group)

* * *

C=CC(=C)C(=C)/C=C/O
1. C=C[C@@]1(C)C(=C)[C@@H]1C=O; barrier 271 ± 2 kJ/mol   reaction energy +43 ± 2 kJ/mol
2. C=C1CC/C(=C\O)C1=C; barrier 333 ± 9 kJ/mol   reaction energy -75 ± 2 kJ/mol

* * *

CC(=O)/N=C(/C)Cl
1. CC#N.CC(=O)Cl; barrier 155 ± 2 kJ/mol   reaction energy +20 ± 2 kJ/mol
2. C=C(O)/N=C(/C)Cl; barrier 293 ± 2 kJ/mol   reaction energy +74 ± 2 kJ/mol  ([1,3] hydrogen shift)
3. CC(Cl)/N=C1\CO1; barrier 334 ± 2 kJ/mol   reaction energy +181 ± 2 kJ/mol
4. CCl.[C-]#[N+]C(C)=O; barrier 422 ± 2 kJ/mol   reaction energy +153 ± 2 kJ/mol  (loss of chloromethane)